Computed reactions and their energies (electronic energies, gas phase; from a machine-learned potential, ±2 kJ/mol)

B[C@](C)(O)[C@@H](C)CO

| product | reaction energy (kJ/mol) | kind |
|---|---|---|
| [BH3-]CC(=[OH+])C(C)CO | +53 |  |